Calculated reactions (electronic energies, gas phase; relative to separate molecules; closed-shell steps only; machine-learned potential)

CCC(C)OC(N)N
1. CCC(C)O.N=CN; Ea = 45.0 ± 0.6 kcal/mol
2. C=CCC.NC(N)O; Ea = 70.2 ± 0.6 kcal/mol
3. C/C=C\C.NC(N)O; Ea = 72.2 ± 0.6 kcal/mol
4. C/C=C/C.NC(N)O; Ea = 72.9 ± 0.6 kcal/mol
5. CCC(C)N.NC=O; Ea = 76.5 ± 0.6 kcal/mol

---

C[C@@H]1C(=O)[C@]1(O)F
1. C/C=C(/O)C(=O)F; Ea = 14.3 ± 0.5 kcal/mol
2. C/C=C(/O)F.[C-]#[O+]; Ea = 27.8 ± 0.5 kcal/mol  (retro-[2+1] cycloaddition)

---

C=C=C(BC)C(=C)[SiH3]
1. C=C1CC([SiH3])=C1BC; Ea = 33.9 ± 0.6 kcal/mol  (ring closure (ring of 4))
2. C#C/C(BC)=C(\C)[SiH3]; Ea = 48.9 ± 0.6 kcal/mol  ([1,5] hydrogen shift)
3. C=C=C1BC1([SiH3])CC; Ea = 60.5 ± 0.6 kcal/mol
4. C#C[SiH3].CBC#CC; Ea = 62.4 ± 0.6 kcal/mol
5. C=C1B(C)/C1=C(\C)[SiH3]; Ea = 66.1 ± 0.6 kcal/mol

---

CCOC1=C(C(P)N=N)CC1
1. CCOC1CC/C1=C\P.N#N; Ea = 12.1 ± 0.9 kcal/mol  (loss of nitrogen)
2. CCO[C@@]12CC[C@@H]1[C@@H]2P.N#N; Ea = 31.7 ± 0.8 kcal/mol  (loss of nitrogen)

---

CC1CCP/C1=C/C1CC1
1. C[C@@H]1CCP2[C@@H]1[C@@H]2C1CC1; Ea = 54.5 ± 2.1 kcal/mol
2. C/C=C/C=C1/PCCC1C; Ea = 59.9 ± 2.1 kcal/mol
3. C=C(C)/C=C1/PCCC1C; Ea = 72.7 ± 2.1 kcal/mol

---

C=C(OC#CN)C(N)O
1. C=C(C=O)OC#CN.N; Ea = 39.9 ± 0.6 kcal/mol  (loss of ammonia)
2. C=C1O[C@@H]([C]N)O[C@H]1N; Ea = 44.0 ± 0.6 kcal/mol
3. C#CC(N)O.NC=C=O; Ea = 45.4 ± 0.7 kcal/mol
4. C=C1O[C@@H]([C]N)N[C@@H]1O; Ea = 52.8 ± 0.7 kcal/mol
5. C=C(C=N)OC#CN.O; Ea = 53.0 ± 0.7 kcal/mol  (loss of water)
6. C=C1O[C][C@@H](N)O[C@@H]1N; Ea = 53.8 ± 0.7 kcal/mol
7. C=C=C(N)O.NC=C=O; Ea = 54.3 ± 0.7 kcal/mol
8. C[C@@]1([C@@H](N)O)OC1=C=N; Ea = 58.5 ± 0.7 kcal/mol

---

CC1C(S)=C1Cl.ON1CC1(O)Cl
1. C[C@@H]1[C@@H](S)[C@]1(Cl)ON1C[C@]1(O)Cl; Ea = 47.5 ± 0.8 kcal/mol  (addition)

---

N/C=N/OC=O
1. N#CN.O=CO; Ea = 42.6 ± 0.4 kcal/mol  (loss of formic acid)
2. N=CNOC=O; Ea = 51.3 ± 0.4 kcal/mol  ([1,3] hydrogen shift)
3. N[C@@H]1O[C@H]2ON21; Ea = 55.3 ± 0.4 kcal/mol